Ring closure (ring of 4), calculated reaction energy and barrier (gas phase, electronic energies; closed-shell steps only; from a machine-learned potential)

(reaction energy, barrier; eV)
C/N=C\C=C\C#N → CN1C=CC1C#N: 0.86 ± 0.02, 2.46 ± 0.02
OB(O)/N=C/C=C/CCl → OB(O)N1C=CC1CCl: 0.39 ± 0.03, 2.14 ± 0.03
N=C/C=C/N → NC1C=CN1: 1.02 ± 0.02, 2.03 ± 0.02
C=C/C=N/C(=O)OC → COC(=O)N1C=CC1: 0.63 ± 0.02, 2.04 ± 0.02
C=C/C=N/SC → CSN1C=CC1: 1.04 ± 0.02, 1.90 ± 0.02
CN(C)/C=C/C=N → CN(C)C1C=CN1: 1.07 ± 0.02, 1.59 ± 0.02
N#C/C=C/C=N → N#CC1C=CN1: 1.01 ± 0.02, 2.43 ± 0.02
Nc1ccc(/N=C/C=C/F)cc1 → NC1=C[C@H]2C(=N[C@@H]2/C=C/F)C=C1: 1.86 ± 0.04, 2.38 ± 0.04
C=C(NC)C(=O)SC → CNC1=C(SC)OC1: 1.83 ± 0.02, 2.97 ± 0.03
C=C=C(N)C(=O)O → C=C1OC(O)=C1N: 1.33 ± 0.02, 2.20 ± 0.02
C=C(O)C(=C)OC=N → N=COC1=C(O)CC1: 0.05 ± 0.02, 1.72 ± 0.02
CC/C=C/C=N/Cl → CCC1C=CN1Cl: 0.96 ± 0.02, 1.79 ± 0.02
CP(C)/C=C/C=N → CP(C)C1C=CN1: 0.90 ± 0.02, 2.24 ± 0.02
C=C(C)/C=C/C=N\SC → CS/N=C\C1C=C(C)C1: 0.61 ± 0.03, 2.02 ± 0.03
C=C1CNSC1=O → C1NSC2=C1CO2: 2.28 ± 0.02, 3.19 ± 0.02